[R]CC(N)(O)C(C)C (loss of ammonia): calculated barriers against R (gas phase, electronic energies; products apart; lowest routes found; machine-learned potential, ±0.7 kcal/mol)

R = methylsulfinyl: CC(C)C(N)(O)CS(C)=O → CC(C)C(=O)CS(C)=O.N

| R | barrier (kcal/mol) | reaction energy (kcal/mol) |
|---|---|---|
| 2-hydroxyethyl | 42.3 | 4.7 |
| formyl | 40.8 | 7.6 |
| carbamoyl | 47.9 | 8.9 |
| H | 40.5 | 6.6 |
| methylsulfinyl | 38.4 | 11.2 |
| acetyl | 35.5 | 7.9 |
| isopropenyl | 42.2 | 6.5 |